Addition, calculated barrier and reaction energy (gas phase, no zero-point energy; relative to separate molecules; closed-shell steps only)

(barrier, reaction energy; kcal/mol)
C=C1CC1F.O=NC1=CC1=O>>O=N[C@@H]1C(=O)[C@H]1CC1=C(F)C1  32.1 ± 2.1  -19.9 ± 0.8
C#C/C(O)=C\F.N=C=C(O)ON>>N#CC(O)(/C=C/C(O)=C\F)ON  17.9 ± 0.9  -76.9 ± 0.9
C=COC.COCOCS>>COCCCOCOCS  76.5 ± 2.1  -16.6 ± 0.7
C=COC.COCOCOC>>COCO[C@@H](OC)[C@@H](C)OC  98.1 ± 0.5  -21.2 ± 0.4
FCOC1=NC1.N=C=C1CC1=O>>N=C(C1=C(O)C1)C(F)OC1=NC1  64.3 ± 0.8  -19.3 ± 0.8
C=COC.COCOCCC(=O)O>>COC(C)COCOCCC(=O)O  93.5 ± 0.5  -22.2 ± 0.5